Computed activation energies (gas phase, no zero-point energy; relative to separate molecules; closed-shell steps only)

Reactions of C=NSC#CC.O=C1C=CSC1

| product | barrier (kcal/mol) | kind |
|---|---|---|
| C=NS/C(=C\C)Oc1ccsc1 | 38.1 ± 0.8 | addition |
| C=C=C(SN=C)C1CC(=O)CS1 | 39.1 ± 0.8 | addition |
| CC#CSNCOC1=C=CSC1 | 51.0 ± 0.9 | addition |
| C=NSC#CCC1CC(=O)CS1 | 80.6 ± 0.8 | addition |

* * *

Reactions of CC[C@H](OC)[C@@](C)(N)CN

| product | barrier (kcal/mol) | kind |
|---|---|---|
| CCC(OC)C(C)=N.CN | 79.6 ± 2.1 | loss of methylamine |
| C=C.COCC(C)(N)CN | 87.4 ± 2.1 | loss of ethylene |
| CC(=N)CN.CCCOC | 103.7 ± 0.7 |  |